Isomers by computed energy, kcal/mol (gas phase, no zero-point energy; best shapes found; machine-learned potential, ±0.6 kcal/mol)

isomer,energy
CC(Cl)OC(=N)CCCl,0.0
N=C(CCCl)OCCCl,3.1
N/C(=C/CCl)OCCCl,15.8

isomer,energy
C=C(C)COC(=N)CCCO,0.0
C=C(C)CO/C(N)=C\CCO,12.2
C=C(C)CO/N=C\CCCO,39.7

isomer,energy
C/C=C1\CP(C)N1C,0.0
CN=C=C(C)P(C)C,9.1
CC#CN(C)P(C)C,18.2
C=[N+](/[C-]=C/C)P(C)C,49.4

isomer,energy
CC(=O)OCC(=N)OCS(C)=O,0.0
CC(=O)O/C=C(\N)OCS(C)=O,9.2
[CH2-][S+]1COC(N)(COC(C)=O)O1,16.0
C=C1OCC(N)(OCS(C)=O)O1,19.6
[CH2-][S+](O)COC(=N)COC(C)=O,27.7

isomer,energy
CC1(O)CCC(OCC#N)=N1,0.0
CC(=O)CCC(=N)OCC#N,4.3
CC1(O)CC=C(OCC#N)N1,15.1
C=C(O)CCC(=N)OCC#N,16.6

isomer,energy
CN/N=C(\C=N)ON,0.0
CN/C=C(\N=N)ON,9.7
CNC1NN=C1ON,14.5

isomer,energy
CCC1(F)C=C(C)NC1,0.0
C/C=C1/NCC1(F)CC,24.2
CC#CC(F)(CC)CN,29.0
CCC(=C=C(C)F)CN,34.5

isomer,energy
C=NCOCNC(C)C,0.0
CC(C)N1COCN1C,8.6
C=NN(C)COC(C)C,13.6

isomer,energy
C=C(CF)C(=O)C1C=CNC1,0.0
C[C@]1(CF)C(=O)[C@H]2C=CN1C2,4.7
C=C(CF)/C([O-])=C1/CC=[NH+]C1,38.6
C=C(CF)/C([O-])=C1\CC=[NH+]C1,38.8

isomer,energy
C[C@H]1CC=C[C@H]1C=S,0.0
C=C/C=C(/C=S)CC,6.0
C/C=C\C(C=S)=C/C,8.1